Addition, calculated (electronic energies, gas phase; relative to separate molecules; closed-shell steps only)

barrier, reaction energy in eV
N#CC1CO1.O=CO>>OC(O)N=C=C1CO1  2.41 ± 0.02  1.77 ± 0.02
CC(=O)C1CO1.CNC>>CN(C)[C@@](C)(O)[C@@H]1CO1  1.09 ± 0.03  -0.43 ± 0.03
C=COC.FC(F)(F)C1CO1>>COCCC1(C(F)(F)F)CO1  4.08 ± 0.04  -1.03 ± 0.03
C=CCC1CO1.NO>>ONCCCC1CO1  2.18 ± 0.02  -0.89 ± 0.02
C=C1CC1(C)C.O=C1NC1(F)Cl>>CC1(C)C=C1C[C@@]1(O)N[C@]1(F)Cl  1.41 ± 0.04  -0.46 ± 0.04
CC(=O)C1CO1.CCO>>CCO[C@@](C)(O)[C@H]1CO1  1.47 ± 0.02  -0.46 ± 0.02
N#CC1CO1.NN>>N=C(NN)C1CO1  2.03 ± 0.02  -0.95 ± 0.02
CS(=O)(=O)C1CO1.P>>CS(=O)(O)(P)C1CO1  2.43 ± 0.02  2.15 ± 0.03
C1=CCC=C1.N#CC1CO1>>N#C[C@@H]1O[C@@H]1[C@@H]1C=CCC1  2.18 ± 0.03  -1.04 ± 0.03
C=CC(=C)C.OB(O)C1CO1>>C/C=C(\C)COB(O)C1CO1  3.11 ± 0.03  -0.34 ± 0.03
C#CCC1CO1.C=CO>>OCCC=C=CC1CO1  1.51 ± 0.02  -0.96 ± 0.02
Br.c1csc(C2CO2)c1>>Br[C@@H]1C=C([C@@H]2CO2)SC1  1.22 ± 0.03  -0.09 ± 0.03
NC(=O)C1CO1.Oc1ccccc1>>N[C@@](O)([C@H]1CO1)[C@H]1C=CC=CC1=O  1.57 ± 0.04  0.97 ± 0.04
C=CC=C.OCCC1CO1>>C=CCC[C@@H](O)C[C@@H]1CO1  3.83 ± 0.02  -1.02 ± 0.02
[SiH4].c1coc(C2CO2)c1>>[SiH3][C@@]1([C@H]2CO2)CC=CO1  2.60 ± 0.03  -0.35 ± 0.03